Calculated relative energies of isomers, kcal/mol (gas phase, no zero-point energy; best shapes found; machine-learned potential, ±0.5 kcal/mol)

CN(O)C(=O)O < CC(O)(O)N=O < ON1CC1(O)O
0, 26, 39